Computed reactions, easiest found (gas phase, no zero-point energy; products apart; closed-shell steps only; machine-learned potential, ±0.8 kcal/mol)

{
  "reactant": "CCOC(C)(CC)C(=O)CN",
  "reactions_kcal_mol": [
    {
      "product": "CCOC(C)(CC)/C(O)=C\\N",
      "barrier": 70.1,
      "reaction_energy": 11.6,
      "type": "[1,3] hydrogen shift"
    },
    {
      "product": "C/C=C(/C)C(=O)CN.CCO",
      "barrier": 70.2,
      "reaction_energy": 16.8,
      "type": "loss of ethanol"
    }
  ]
}